Lowest calculated barriers found (gas phase, no zero-point energy; relative to the pair in contact; products in contact; machine-learned potential)

**C=C[O-].O=C1C=CC(=O)C(C2CCC2)=C1**
→ C=COC1(C2CCC2)C=C([O-])C=CC1=O: activation energy 26 ± 3 kJ/mol   ΔE = 22 ± 3 kJ/mol  (addition)
→ C=COCCC([CH2-])C1=CC(=O)C=CC1=O: activation energy 371 ± 9 kJ/mol   ΔE = 76 ± 9 kJ/mol


**C=C[O-].NCC1=CC(=O)C=CC1=O**
→ C=CO.N/C=C1/C=C([O-])C=CC1=O: activation energy 26 ± 4 kJ/mol   ΔE = -98 ± 4 kJ/mol  (hydrogen transfer between molecules)
→ NCC1=C([O-])C=CC(=O)C1/C=C\O: activation energy 208 ± 4 kJ/mol   ΔE = -97 ± 4 kJ/mol  (addition)


**C=C[O-].O=C1C=CC(=O)C(F)=C1**
→ C=COC1([O-])C=CC(=O)C=C1F: activation energy 44 ± 4 kJ/mol   ΔE = -6 ± 4 kJ/mol  (addition)
→ C=CO.O=C1C=CC([O-])=C=C1F: activation energy 79 ± 4 kJ/mol   ΔE = 74 ± 4 kJ/mol  (hydrogen transfer between molecules)